Computed reactant, transition state and product (gas phase, no zero-point energy; machine-learned potential, ±3 kJ/mol)

CC#CC(O)(CN)/C(O)=C\C → CC#CC(O)(CN)C(=O)CC ([1,3] hydrogen shift)

Start (Å)
C 1.18 -2.19 3.21
C 0.90 -1.37 2.04
C 0.64 -0.71 1.06
C 0.37 0.14 -0.10
O 0.36 1.51 0.29
C 1.48 -0.05 -1.15
N 1.25 0.85 -2.26
C -0.98 -0.23 -0.69
O -0.96 -1.57 -1.00
C -2.04 0.54 -0.92
C -2.21 2.02 -0.71
H 1.02 -3.24 2.99
H 0.54 -1.92 4.04
H 2.22 -2.07 3.53
H 0.68 1.55 1.19
H 1.45 -1.08 -1.50
H 2.43 0.10 -0.62
H 1.94 0.70 -2.98
H 1.34 1.81 -1.94
H -1.80 -1.79 -1.42
H -2.90 0.02 -1.34
H -1.37 2.58 -1.12
H -3.12 2.35 -1.22
H -2.30 2.28 0.34

Saddle point (Å), 230 kJ/mol above the start
C 1.02 -2.28 3.27
C 0.83 -1.44 2.09
C 0.66 -0.76 1.11
C 0.46 0.12 -0.04
O 0.35 1.48 0.37
C 1.61 0.00 -1.04
N 1.35 0.91 -2.14
C -0.83 -0.29 -0.72
O -0.89 -1.47 -1.22
C -2.05 0.40 -0.93
C -2.24 1.89 -1.03
H 0.83 -3.32 3.02
H 0.33 -1.99 4.06
H 2.04 -2.20 3.64
H 0.70 1.54 1.27
H 1.64 -1.02 -1.41
H 2.55 0.20 -0.50
H 2.01 0.77 -2.89
H 1.43 1.87 -1.83
H -1.93 -0.87 -1.71
H -2.86 -0.16 -0.46
H -1.42 2.35 -1.57
H -3.16 2.10 -1.57
H -2.31 2.36 -0.05

Product (Å), -65 kJ/mol from the start
C 0.60 -2.58 3.21
C 0.53 -1.60 2.12
C 0.48 -0.81 1.21
C 0.40 0.15 0.12
O -0.04 1.42 0.60
C 1.75 0.32 -0.57
N 1.62 1.34 -1.60
C -0.63 -0.39 -0.91
O -0.31 -1.32 -1.61
C -1.98 0.26 -0.98
C -1.95 1.48 -1.91
H 0.33 -3.57 2.84
H -0.10 -2.31 4.00
H 1.60 -2.62 3.63
H 0.19 1.47 1.53
H 2.01 -0.63 -1.04
H 2.50 0.54 0.20
H 2.44 1.37 -2.18
H 1.51 2.25 -1.17
H -2.67 -0.49 -1.37
H -2.30 0.56 0.01
H -1.63 1.19 -2.91
H -2.95 1.92 -1.98
H -1.27 2.24 -1.53

Bond lengths, start to saddle to product (Å; atoms in order): O9-H20 0.96, 1.29, 2.51; C10-H20 2.40, 1.49, 1.09